Loss of ethylene, calculated barrier and reaction energy (electronic energies, gas phase; products apart; closed-shell steps only; machine-learned potential)

barrier, reaction energy in kJ/mol
C=NC(S)(CC)SCO | C/N=C(\S)SCO.C=C | 232 ± 3 | +60 ± 3
CCN(C=S)CP(C)S | C=C.CP(S)C/N=C/S | 254 ± 3 | +143 ± 3
CCOCCPCC | C=C.CCPCCO | 297 ± 2 | +78 ± 2
CCOC(C)=C=NN | C=C.CC(O)=C=NN | 299 ± 2 | +83 ± 2
C=CC(C)(O)OC | C=C.COC(C)=O | 328 ± 1 | -8 ± 1
C=CC(O)(Cc1ccccc1)OC | C=C.COC(=O)Cc1ccccc1 | 352 ± 2 | +3 ± 2